Calculated reactions (gas phase, no zero-point energy; closed-shell steps only; ±0.6 kcal/mol)

CC/C(O)=C(\[NH2:1])[NH:2]C>>CC/C(O)=C(\[NH3+:1])[N-:2]C
broken N2–H3; formed N1–H3
barrier 57 kcal/mol, reaction energy +50 kcal/mol